Calculated barriers for different R in [R]C1(C)C[OH+]1 (electronic energies, gas phase; lowest routes found)

R = carboxy: CC1(C(=O)O)C[OH+]1 → CCC(=[OH+])C(=O)O

barrier, reaction energy (kcal/mol)
R = trifluoromethyl, 32.2 ± 0.6, -14.7 ± 0.6
R = cyanomethyl, 35.7 ± 0.5, -20.9 ± 0.5
R = carboxy, 36.3 ± 0.3, -13.0 ± 0.3
R = methoxymethyl, 36.9 ± 0.3, -23.0 ± 0.3
R = fluoromethyl, 37.9 ± 0.4, -22.0 ± 0.4